Easiest reactions found, calculated (gas phase, electronic energies; products apart; ±0.7 kcal/mol)

Reactions of CCCC#C[C@H](C)[C@H](C)S
1. CC=C=CCCC.CC=S; barrier 47 kcal/mol, reaction energy 25 kcal/mol
2. C=CS.CC=C=CCCC; barrier 61 kcal/mol, reaction energy 28 kcal/mol
3. CC=S.CCC#CCCC; barrier 77 kcal/mol, reaction energy 23 kcal/mol
4. CCC/C=C1/C[C@@H]1[C@H](C)S; barrier 106 kcal/mol, reaction energy 7 kcal/mol